Addition: 6 computed examples (electronic energies, gas phase; relative to the pair in contact; ±0.8 kcal/mol)

(barrier, reaction energy; kcal/mol)
N#Cc1ccccn1.[F-] → N#C[C-]1N=CC=CC1F: 11.1, +9.8
CN(C)c1ccccn1.C[O-] → COC1(N(C)C)C=CC=C[N-]1: 11.3, +4.0
FC(F)c1ccccn1.[CH2-]C#N → N#CCC1C=C[CH-]N=C1C(F)F: 12.1, -3.8
[CH2-]C#N.c1ccc(C2CC2)nc1 → N#CCC1C=CC=C(C2CC2)[N-]1: 17.4, -0.9
C=C/C=C/B(O)O.C=[N+]([O-])[O-] → O=[N+]([O-])CC/C=C/C=[B-](O)O: 21.4, +2.1
COc1ccccn1.C[S-] → CO[C@H]1C=C[C@H](C[S-])C=N1: 48.1, +12.6